Easiest reactions found, calculated (gas phase, no zero-point energy; relative to separate molecules; products in contact; machine-learned potential)

reaction, reaction energy, barrier (kcal/mol)
O=NCO.O=S=S>>O=S(S)O/N=C/O,-16.7 ± 0.5,23.0 ± 0.5
O=NCO.O=S=S>>O=[S+]S.[O-]/N=C\O,19.8 ± 2.1,33.6 ± 2.1
O=NCO.O=S=S>>O=NSSOCO,-9.7 ± 0.5,39.7 ± 2.1